Calculated barriers (gas phase, electronic energies; ±0.5 kcal/mol)

C[P:2](C)CC(=O)[OH:1] → C[PH:2]1(C)CC(=O)[O:1]1 (rearrangement): broken O1–H3; formed O1–P2, P2–H3; barrier 31.1 kcal/mol

C[P:3]([CH2:1]C(O)=[O:2])[CH3:4] → C[P:3]=[CH2:4].OC(=[CH2:1])[OH:2] (fragmentation): broken C1–P3, C4–H5; formed O2–H5; barrier 55.5 kcal/mol

CP(C)[CH2:1]C(O)=[O:2] → CP(C)[CH:1]=C(O)[OH:2] ([1,3] hydrogen shift): broken C1–H3; formed O2–H3; barrier 70.0 kcal/mol

C[P:4](C)[CH2:1][C:2](=O)[OH:3] → C[P:4](C)[OH:3].O=[C:2]=[CH2:1] (loss of ketene): broken C1–P4, C2–O3; formed O3–P4; barrier 71.4 kcal/mol

CP(C)[CH2:1][C:2](=O)[OH:3] → CP(C)[CH3:1].O=[C:2]=[O:3] (loss of carbon dioxide): broken C1–C2, O3–H4; formed C1–H4; barrier 74.9 kcal/mol

CP(C)[CH2:1][C:2](=O)[OH:3] → CP(C)[CH:1]=[C:2]=O.[OH2:3] (loss of water): broken C1–H4, C2–O3; formed O3–H4; barrier 76.9 kcal/mol